Calculated reaction energies (gas phase, electronic energies; reactants and products apart; closed-shell steps only; machine-learned potential)

Reactions of C#CC[C@H](O)[C@@H](O)CC1CCC1
→ C=C1C[C@H](O)[C@H](CC2CCC2)O1: ΔE = -24.8 ± 0.5 kcal/mol
→ C#CC[C@H](O)[C@@H](O)CC=C.C=C: ΔE = 22.8 ± 0.5 kcal/mol
→ C#CC/C=C(/O)CC1CCC1.O: ΔE = 13.3 ± 0.5 kcal/mol
→ C=C1C[C@H](O)[C@@H](O)[C@H]1C1CCC1: ΔE = -26.3 ± 0.5 kcal/mol
→ C#CC[C@H](O)[C@@H](O)CC(=C)CC: ΔE = -6.1 ± 0.5 kcal/mol
Reactions of N=C1CCOCN1[C@H]1C[C@@H]1N
→ N=CCCN1COCCC1=N: ΔE = -11.3 ± 0.8 kcal/mol
→ NC1=NCOCC1.NC1C=C1: ΔE = 40.9 ± 0.8 kcal/mol
→ N=C1CCOCN1/C=C/CN: ΔE = -8.7 ± 0.8 kcal/mol
→ N=C1CCOCN1C/C=C/N: ΔE = -10.8 ± 0.8 kcal/mol
→ N=CCCO/C=N/[C@H]1C[C@@H]1N: ΔE = 11.5 ± 0.8 kcal/mol
→ CC(C=N)N1COCCC1=N: ΔE = -12.5 ± 0.8 kcal/mol
→ CCOCN(C#N)[C@H]1C[C@@H]1N: ΔE = 10.1 ± 0.8 kcal/mol
Reactions of COC#C[Si@H]1CCC[C@H]1C
→ C=CCCC[SiH]=C=COC: ΔE = 35.0 ± 0.7 kcal/mol
→ CC(=C=O)[Si@H]1CCC[C@H]1C: ΔE = -38.6 ± 0.7 kcal/mol
Reactions of C=CC(Br)(CF)CS
→ C/C=C(/Br)CF.C=S: ΔE = 28.6 ± 0.6 kcal/mol
→ Br.C=C/C(=C/F)CS: ΔE = 16.6 ± 0.6 kcal/mol
→ Br.C=C/C(=C\F)CS: ΔE = 16.9 ± 0.6 kcal/mol
→ Br.C=CC1(CF)CS1: ΔE = 16.2 ± 0.6 kcal/mol
→ FCC1(Br)CCSC1: ΔE = -19.5 ± 0.6 kcal/mol
→ Br.C=C=C(CF)CS: ΔE = 31.3 ± 0.6 kcal/mol
→ C=C[C@H](CS)[C@H](F)Br: ΔE = 0.4 ± 0.6 kcal/mol
→ C=CC(Br)CF.C=S: ΔE = 27.5 ± 0.6 kcal/mol
Reactions of CS[C@H](O)[C@H](O)CCF
→ CS.O=CC(O)CCF: ΔE = 14.6 ± 0.6 kcal/mol
→ C=C[C@@H](O)[C@@H](O)SC.F: ΔE = 14.2 ± 0.6 kcal/mol
→ CSC(O)/C=C\CF.O: ΔE = 18.1 ± 0.6 kcal/mol
→ CS/C(O)=C/CCF.O: ΔE = 10.4 ± 0.6 kcal/mol
→ C.OC(=S)C(O)CCF: ΔE = 2.1 ± 0.6 kcal/mol
→ CCF.CSC(O)C=O: ΔE = 14.0 ± 0.6 kcal/mol
Reactions of OCC(O)Cc1ccco1
→ C=C1CC=CO1.O=CCO: ΔE = 33.6 ± 0.4 kcal/mol
→ O.OC/C=C/c1ccco1: ΔE = 13.2 ± 0.4 kcal/mol
→ O.O/C=C/Cc1ccco1: ΔE = 13.5 ± 0.4 kcal/mol
→ OC[C@H]1C[C@@H]2OC=C[C@H]2O1: ΔE = 30.9 ± 0.4 kcal/mol
→ C=C(O)Cc1ccco1.O: ΔE = 9.9 ± 0.4 kcal/mol
→ OC[C@]1(O)C[C@@]12C=CCO2: ΔE = 29.8 ± 0.4 kcal/mol
→ Cc1ccco1.O=CCO: ΔE = 15.3 ± 0.4 kcal/mol
Reactions of CNOC1C=N1.NCSN=O
→ CNOC/N=C/NCSN=O: ΔE = -46.1 ± 0.8 kcal/mol
Reactions of C#CC[C@H](O)[C@@H](O)[Si](C)(C)C
→ C=C=C.C[Si](C)(C)C(O)C=O: ΔE = 12.7 ± 0.8 kcal/mol
→ C#CCC([CH-][OH2+])O[Si](C)(C)C: ΔE = 52.3 ± 0.8 kcal/mol
→ C#CC/C=C(/O)[Si](C)(C)C.O: ΔE = 12.0 ± 0.8 kcal/mol
→ C#CC/C(O)=C\[Si](C)(C)C.O: ΔE = 6.0 ± 0.8 kcal/mol
→ C#CC.C[Si](C)(C)C(O)C=O: ΔE = 11.3 ± 0.8 kcal/mol
→ C#CCC(O)CO.C=[Si](C)C: ΔE = 50.7 ± 0.8 kcal/mol
Reactions of CCC[C@H](O)[C@H](O)CC#N
→ CCCC(O)/C=C/C#N.O: ΔE = 14.5 ± 0.7 kcal/mol
→ CCC[C@@H]1OC(=N)C[C@H]1O: ΔE = -2.0 ± 0.7 kcal/mol
→ CC/C=C/C(O)CC#N.O: ΔE = 13.7 ± 0.7 kcal/mol
→ CCC/C=C(\O)CC#N.O: ΔE = 10.5 ± 0.7 kcal/mol
→ CC#N.CCCC(O)C=O: ΔE = 13.8 ± 0.7 kcal/mol
→ CCCC(CC#N)C(O)O: ΔE = -5.2 ± 0.7 kcal/mol
Reactions of C=NC1CC1=N.NC12CP13=C2C3
→ C=N[C@H]1C=C1N[C@@]1(N)CP2C[C@H]21: ΔE = -44.8 ± 0.8 kcal/mol
Reactions of C1=NCN[SiH2]1.CCNN(C)S
→ C.CCNN(S)[SiH]1C=NCN1: ΔE = -33.6 ± 0.8 kcal/mol
Reactions of COCC1(N=C=S)CN=N1
→ C=C(COC)N=C=S.N#N: ΔE = -60.2 ± 0.7 kcal/mol
→ C=N/N=C(\COC)N=C=S: ΔE = -12.8 ± 0.7 kcal/mol
→ C=N/N=C(/COC)N=C=S: ΔE = -13.9 ± 0.7 kcal/mol
→ CO/C=C1/CN=N1.N#CS: ΔE = 26.0 ± 0.7 kcal/mol